Calculated reaction energies (gas phase, no zero-point energy; reactants and products apart; machine-learned potential, ±0.8 kcal/mol)

{
 "reactant": "CN(C)OC=S.ON/C=C/Br",
 "reactions_kcal_mol": [
  {
   "product": "CN(C)O[C@@H](S)[C@@H](Br)/C=N/O",
   "reaction_energy": -25,
   "type": "addition"
  },
  {
   "product": "CN(C)O.S=CON/C=C/Br",
   "reaction_energy": 0
  }
 ]
}